Retro-[2+2] cycloaddition: 6 computed examples (gas phase, no zero-point energy; closed-shell steps only; from a machine-learned potential)

barrier in eV
ClCN1CCO1>>C=NCCl.C=O  1.66 ± 0.09
O=C=NC1COC1=O>>C=CN=C=O.O=C=O  1.81 ± 0.03
C[C@@H](O)[C@@]1(N)BSN1C>>B=S.C/N=C(/N)C(C)O  1.90 ± 0.09
CC1=NC(=O)[C@@H]1[C@H](N)[C@@H](C)N>>CC#N.C[C@@H](N)[C@@H](N)C=C=O  2.15 ± 0.03
C[C@@H]1C[C@@](C)(CO)O1>>C=C(C)CO.CC=O  2.77 ± 0.01
C[C@@H]1OC[C@]1(F)/C(Br)=C/O>>C/C=C(F)\C(Br)=C\O.C=O  3.06 ± 0.03